Computed reactions and their energies (gas phase, electronic energies; products apart; machine-learned potential, ±0.6 kcal/mol)

From CC#CC1C[S+]1C(C)(C)C
* C=C=C=CC[SH+]C(C)(C)C, energy change 16.3 kcal/mol

---

From C=C[C@@H](C)[C@H](Cl)NCF
* C=CC(C)/C=N/CF.Cl, energy change 15.7 kcal/mol  (loss of hydrogen chloride)
* C=C/C(C)=C\NCF.Cl, energy change 11.7 kcal/mol  (loss of hydrogen chloride)
* C/C=C/C.FC/N=C/Cl, energy change 20.5 kcal/mol

---

From N=CC1=CCC=C1CO
* N=CC1=C(CO)C=CC1, energy change -0.6 kcal/mol  ([1,5] hydrogen shift)
* N=CC1=C(CO)CC=C1, energy change -2.5 kcal/mol  ([1,5] hydrogen shift)
* C#N.OCC1=CCC=C1, energy change 12.7 kcal/mol  (loss of hydrogen cyanide)